Calculated relative energies of isomers, kcal/mol (gas phase, electronic energies; best shapes found; ±0.6 kcal/mol)

isomer,energy
NC1=NCOCC1,0.0
N=C1CCOCN1,4.1
NC1=CCOCN1,8.9
C=N/C(N)=C\CO,24.1
[NH-]C1=CCOC[NH2+]1,52.0
[NH3+]C1=CCOC[N-]1,55.7

---

isomer,energy
CBN(C)CC=C=O,0.0
C=[N+](C)[BH-](C)C=C=O,14.8
C#CO[BH-](C)[N+](=C)C,29.4
C#COCN(C)BC,36.6

---

isomer,energy
CNCC1C=C(C)N(C)CC1,0.0
CC/C(=C\C(C)=N\C)CNC,11.3
C/C=C/C(C/C=N/C)CNC,14.8
C=N/C(C)=C\C(CC)CNC,14.8

---

isomer,energy
O=C1OCC1=C=C(F)Cl,0.0
O=C1OCC1(F)C#CCl,4.4
FC1=C=C(Cl)OC12CO2,47.7